Computed reactions, easiest found (electronic energies, gas phase; relative to separate molecules; machine-learned potential)

**C#CC(OC)/C(C)=C\S**
* C=C1[C@@H](OC)[C@]1(C)C=S, barrier 134 ± 3 kJ/mol   ΔE 6 ± 3 kJ/mol

**C[Si](C)(C)c1ccco1.S**
* C[Si](C)(C)C1(S)C=CCO1, barrier 153 ± 3 kJ/mol   ΔE 10 ± 3 kJ/mol  (addition)
* C[Si](C)(C)[C@@H]1C=C[C@@H](S)O1, barrier 165 ± 3 kJ/mol   ΔE 15 ± 3 kJ/mol  (addition)
* C[Si](C)(C)[C@@H]1OC=C[C@H]1S, barrier 179 ± 3 kJ/mol   ΔE 13 ± 3 kJ/mol  (addition)
* C[Si](C)(C)C1=CC(S)CO1, barrier 188 ± 3 kJ/mol   ΔE -8 ± 3 kJ/mol  (addition)
* C[Si](C)(C)C1(S)CC=CO1, barrier 194 ± 3 kJ/mol   ΔE 2 ± 3 kJ/mol  (addition)
* C[Si](C)(C)C1=CCC(S)O1, barrier 205 ± 3 kJ/mol   ΔE -11 ± 3 kJ/mol  (addition)

**OC1=CCSC(=C=S)O1**
* [O-]/C(O)=C\C[S+]=C=C=S, barrier 101 ± 3 kJ/mol   ΔE 64 ± 9 kJ/mol  (ring opening)
* C=CC1(O)OC(=S)C1=S, barrier 140 ± 3 kJ/mol   ΔE -9 ± 3 kJ/mol  ([3,3] sigmatropic shift)
* O=C=CCSC(O)=C=S, barrier 216 ± 3 kJ/mol   ΔE 38 ± 3 kJ/mol
* O=C=CCSC(=O)C=S, barrier 222 ± 3 kJ/mol   ΔE -65 ± 3 kJ/mol

**C=CSCCF.N#CCP**
* FCCSCCN=C=CP, barrier 190 ± 3 kJ/mol   ΔE 16 ± 3 kJ/mol  (addition)
* N#CCPCCSCCF, barrier 281 ± 3 kJ/mol   ΔE -111 ± 3 kJ/mol  (addition)
* C=C=NCC(P)SCCF, barrier 290 ± 3 kJ/mol   ΔE 36 ± 3 kJ/mol
* N#CC(P)CCSCCF, barrier 346 ± 3 kJ/mol   ΔE -91 ± 3 kJ/mol  (addition)